[1,5] hydrogen shift, calculated barrier and reaction energy (electronic energies, gas phase; closed-shell steps only; machine-learned potential)

barrier, reaction energy in kJ/mol
C=C(C=C=CN)CC>>CC/C(C)=C/C#CN  197 ± 2  +3 ± 2
C[n+]1[pH]ccc1S[BH-]1C=NCC1=O>>C=[N+]1PCC=C1S[BH-]1C=NCC1=O  364 ± 4  +94 ± 4
C/C(N)=C\C(=O)Cl>>C=C(N)/C=C(\O)Cl  150 ± 2  +90 ± 2
C=N/C(C)=C(\C)C(F)=S>>C=NC(=C)/C(C)=C(/F)S  135 ± 3  +44 ± 3
C/C=C(S)\N=C\N>>C=C/C(S)=N\CN  190 ± 2  +53 ± 2
CC1=C(O)[SiH2]C1=C=N>>CC1=C(C#N)[SiH2]C1O  302 ± 2  -74 ± 2
C/C=C(\F)C(F)=C=S>>C=C/C(F)=C(/F)C=S  297 ± 3  -39 ± 2
CCBOC/C(C=S)=C/NC>>CCBOCC(/C=N/C)=C/S  44 ± 3  +32 ± 3
O=C=CC1=CCCCN1>>[O-]/C=C/C1=CCCC=[NH+]1  272 ± 3  +146 ± 9
COC1=CCC(N)=N1>>COC1=NC(=N)CC1  337 ± 3  -38 ± 2
CC1=CC(=O)C(=O)N1>>C=C1C=C(O)C(=O)N1  429 ± 2  -6 ± 2
CC/C(=C/CF)C(=S)OC>>CCC(/C=C\F)=C(\S)OC  283 ± 3  +60 ± 3
C=N/C(=C\BCC)C(Cl)=C=N>>C=N/C(CBCC)=C(\Cl)C#N  174 ± 3  -86 ± 3
C=CC(=C)C#CC(O)Cl>>C=CC(C)=C=C=C(O)Cl  290 ± 3  +21 ± 3
C=C(OC)C(N)=C(C)C>>C=C(C)/C(N)=C(\C)OC  167 ± 3  +10 ± 3
CC1=C(C(=O)F)CC1>>CC1=CC/C1=C(\O)F  358 ± 2  +117 ± 2
CCCC(=O)C/C(Br)=C\C#N>>CCCC(=O)/C=C(\Br)C=C=N  273 ± 3  +101 ± 3
C/C=C/N=C/C=N/N>>C=C/C=N/C/C=N/N  379 ± 2  +31 ± 2
CC#CC(=N)NO>>CC=C=C([NH-])[NH+]=O  203 ± 2  +181 ± 9
CC1C=NC=C(NO)C1>>CC1C=C(NO)C=NC1  196 ± 3  +5 ± 3
C/C(N)=N/C(=N)CCN>>CC(=N)/N=C(\N)CCN  154 ± 3  -10 ± 3
CC=C=C(F)C(C)=O>>CC#C/C(F)=C(/C)O  188 ± 2  +20 ± 2
CC1=CC=C(N)C1N>>C[C@H]1C=CC(=N)[C@H]1N  362 ± 3  -7 ± 2